Calculated reactions and barriers (gas phase, electronic energies; reactants and products apart; closed-shell steps only; machine-learned potential, ±0.9 kcal/mol)

O=C1C(C(F)(F)F)=CC(=O)[CH:2]=[CH:1]1.[O+](=[O:3])[O-:4]>>O=C1C(C(F)(F)F)=CC(=O)[C@H:2]2[C@@H:1]1[O:3]O[O:4]2
formed C1–O3, C2–O4
activation energy 6.3 kcal/mol; reaction energy -41.0 kcal/mol

O=C1C=CC(=O)[C:2](C(F)(F)F)=[CH:1]1.[O+](=[O:3])[O-:4]>>O=C1C=CC(=O)[C@@:2]2(C(F)(F)F)[C@@H:1]1[O:3]O[O:4]2
formed C1–O3, C2–O4
activation energy 7.6 kcal/mol; reaction energy -40.9 kcal/mol

Cc1ccc(C2=CC(=O)C=C[C:2]2=[O:1])cc1.[BrH:3]>>Cc1ccc(C2=CC(=O)C=C[C:2]2([OH:1])[Br:3])cc1
broken Br3–H4; formed O1–H4, C2–Br3
activation energy 19.3 kcal/mol; reaction energy -6.3 kcal/mol

C[c:1]1ccc(C2=CC(=O)C=CC2=O)c[cH:2]1.[BrH:3]>>C[C@@H:1]1C=CC(C2=CC(=O)C=CC2=O)=C[C@H:2]1[Br:3]
broken Br3–H4; formed C1–H4, C2–Br3
activation energy 45.0 kcal/mol; reaction energy 13.9 kcal/mol

CC(C)C(C(=O)O)[NH:1][N+](=O)[O-:2]>>CC(C)C(C(=O)O)/[N:1]=[N+](\[O-])[OH:2]
broken N1–H3; formed O2–H3
activation energy 40.6 kcal/mol; reaction energy 9.2 kcal/mol

CC(C)[CH:2](C(=O)O)[NH:1][N+:3](=O)[O-:4]>>CC(C)[C:2](C(=O)O)=[NH:1].O=[N:3][OH:4]
broken N1–N3, C2–H5; formed O4–H5
activation energy 49.5 kcal/mol; reaction energy 1.1 kcal/mol

CC(C)[CH:2](C(=O)O)[NH:1][N+](=O)[O-:3]>>CC(C)[CH:2](C(=O)O)[O:3][N+]([O-])=[NH:1]
broken N1–C2; formed C2–O3
activation energy 73.2 kcal/mol; reaction energy 14.8 kcal/mol

CC(C)[CH:2]([NH:1][N+:4](=O)[O-:5])[C:3](=O)O>>CC(C)[CH:2]=[NH:1].O=[C:3](O)[O:5][N:4]=O
broken N1–N4, C2–C3; formed C3–O5
activation energy 75.0 kcal/mol; reaction energy 6.3 kcal/mol

O=C1[C@:1]23C=C[C@:2]12[O:3]3.SOCC=C=[NH:4]>>O=c1/[c:1](=[NH+:4]/[C-]=C\COS)cc[c:2]1=[O:3]
broken C1–C2, C1–O3; formed C1–N4
activation energy 9.5 kcal/mol; reaction energy -88.8 kcal/mol

C1=C[C@]23O[C@]12[C:2]3=[O:1].SOC[CH:4]=C=[NH:3]>>SOC[C:4]#C[NH:3][C@@:2]1([OH:1])[C@@]23C=C[C@]21O3
broken C4–H5; formed O1–H5, C2–N3
activation energy 38.8 kcal/mol; reaction energy 0.6 kcal/mol